Substitution at carbon, calculated (electronic energies, gas phase; relative to the pair in contact; products in contact; closed-shell steps only)

reaction energy in kcal/mol
C=[N+]([O-])[O-].CC(=O)CCl | C=[N+]([O-])OCC(C)=O.[Cl-] | -12.0 ± 0.7
C=[N+]([O-])[O-].O=Cc1ccc(Cl)cc1 | O=Cc1ccc(C[N+](=O)[O-])cc1.[Cl-] | -36.6 ± 1.0
CSS(=O)(=O)COC(F)(F)F.[Cl-] | CSS(=O)[O-].FC(F)(F)OCCl | -1.3 ± 0.9
COS(=O)(=O)CC=O.[Cl-] | COS(=O)[O-].O=CCCl | 8.6 ± 0.6
CS.N#CC[S-] | CSCC#N.[SH-] | 1.7 ± 0.4
C=C=CC1CCC1.C=[N+]([O-])[O-] | C#C[CH2-].O=[N+]([O-])CC1CCC1 | 18.0 ± 0.8